Calculated relative energies of isomers, kJ/mol (gas phase, no zero-point energy; best shapes found; from a machine-learned potential, ±3 kJ/mol)

| isomer | energy |
|---|---|
| O=C(Cl)Cc1cccs1 | 0 |
| O=CC(Cl)c1cccs1 | 54 |
| O/C(Cl)=C/c1cccs1 | 67 |
| O=C(Cl)/C=C\C=C/C=S | 134 |

| isomer | energy |
|---|---|
| CCOC1(C(=O)S)OC1=O | 0 |
| CCOC1(C(O)=S)OC1=O | 12 |
| CCSc1ooc(=O)c1O | 122 |
| CCOc1c(S)ooc1=O | 166 |